Addition, calculated barrier and reaction energy (gas phase, no zero-point energy; relative to separate molecules; closed-shell steps only; machine-learned potential)

(barrier, reaction energy; eV)
C=CCC(=O)F.NO | C=CCC(O)(F)ON | 1.68 ± 0.03 | -0.46 ± 0.02
O=C(F)CCF.O=CO | OC(O)O/C(F)=C/CF | 1.92 ± 0.03 | 1.06 ± 0.03
CSCC(=O)F.N | CSCC(N)(O)F | 1.39 ± 0.02 | -0.36 ± 0.02
C=NC=O.FC1OCO1 | C/N=C\OC1(F)OCO1 | 2.61 ± 0.03 | -0.88 ± 0.03
C1=CCC=C1.O=C(F)CBr | O=C(F)[C@H](Br)[C@H]1C=CCC1 | 1.91 ± 0.03 | -0.97 ± 0.03
CCC(=O)F.c1ccoc1 | C/C=C(/F)OC1C=COC1 | 2.19 ± 0.03 | 1.18 ± 0.03
C1=CCC=C1.O=C(F)Cc1ccco1 | F/C(=C\c1ccco1)OC1C=CCC1 | 1.48 ± 0.04 | 0.33 ± 0.04
Cl.O=C(O)CCC(=O)F | O=C(O)CCC(O)(F)Cl | 1.62 ± 0.03 | 0.06 ± 0.03
CC(=O)O.O=C(O)CC(=O)F | CC(=O)OC(O)(F)CC(=O)O | 1.96 ± 0.03 | -0.20 ± 0.03
CN(C)CC(=O)F.c1ccoc1 | CN(C)CC(O)(F)c1ccoc1 | 3.07 ± 0.04 | -0.45 ± 0.04
CN(C)C.CN(C)CC(=O)F | CN(C)CC(O)(F)CN(C)C | 4.26 ± 0.03 | -0.48 ± 0.03
C[SiH2]C(=S)Cl.OCO/C=C/Br | C/[SiH]=C(\Cl)SC(Br)COCO | 1.29 ± 0.04 | -0.16 ± 0.03
C/C(C=S)=N\S.O=CP12=C3NSC31O2 | C=C(C=S)N(S)C(O)P12=C3NSC31O2 | 1.91 ± 0.05 | 0.20 ± 0.04
O=C(F)Cc1ccc(Cl)cc1.O=CO | O=COC(O)(F)Cc1ccc(Cl)cc1 | 0.60 ± 0.04 | -0.19 ± 0.04
CS(=O)(=O)CC(=O)F.O=[O+][O-] | CS(=O)(=O)C(OOO)C(=O)F | 1.50 ± 0.09 | -1.60 ± 0.03